Calculated barriers (electronic energies, gas phase; closed-shell steps only; machine-learned potential)

reactant: C1=C[CH2:2]C[N:1]1[Cl:3]
product: C1=[N:1]C[CH:2]=C1.[ClH:3]
bonds: broken N1–Cl3, C2–H4; formed Cl3–H4
barrier: 27.9 ± 0.5 kcal/mol

reactant: C1=[CH:2]CC[N:1]1[Cl:3]
product: C1=[N:1]CC[CH:2]1[Cl:3]
bonds: broken N1–Cl3; formed C2–Cl3
barrier: 33.5 ± 2.1 kcal/mol

reactant: C1=C[CH2:3][CH2:1][N:2]1[Cl:4]
product: C(C=[CH2:3])=[N+:2]=[CH2:1].[Cl-:4]
bonds: broken C1–C3, N2–Cl4
barrier: 53.6 ± 0.4 kcal/mol

reactant: O=[S:3]([N:1]1C=[CH:2]CC1)[CH3:4]
product: C1=[N:1]CC[CH2:2]1.O=[S:3]=[CH2:4]
bonds: broken N1–S3, C4–H5; formed C2–H5
barrier: 37.8 ± 0.6 kcal/mol

reactant: C[S:3](=O)[N:1]1C=C[CH2:2]C1
product: C1=[N:1]C[CH:2]=C1.C[SH:3]=O
bonds: broken N1–S3, C2–H4; formed S3–H4
barrier: 39.9 ± 2.1 kcal/mol

reactant: C1=CN(S([CH3:1])=[O:2])CC1
product: C1=CN([S+]([CH2-:1])[OH:2])CC1
bonds: broken C1–H3; formed O2–H3
barrier: 52.9 ± 0.6 kcal/mol

reactant: CS([N:2]1C=C[CH2:3][CH2:1]1)=[O:4]
product: C[S+]([N-:2]/C=C\[CH:3]=[CH2:1])[OH:4]
bonds: broken C1–N2, C3–H5; formed O4–H5
barrier: 79.6 ± 0.7 kcal/mol

reactant: C1CC(N2CC[CH:2]=[CH:1]2)C1
product: C1CC(N2CC[CH2:2][C:1]2)C1
bonds: broken C1–H3; formed C2–H3
barrier: 62.9 ± 0.6 kcal/mol

reactant: C1=[CH:2]CC[N:1]1[CH:3]1CC[CH2:4]1
product: C1=[N:1]CC[CH2:2]1.C1C[CH:4]=[CH:3]1
bonds: broken N1–C3, C4–H5; formed C2–H5
barrier: 64.2 ± 0.7 kcal/mol

reactant: C1=CN([CH:1]2[CH2:2][CH2:3][CH2:4]2)CC1
product: C1=CN([CH:1]=[CH2:4])CC1.[CH2:2]=[CH2:3]
bonds: broken C1–C2, C3–C4
barrier: 68.5 ± 2.1 kcal/mol

reactant: C1=[CH:2]CC[N:1]1[CH2:3][CH3:4]
product: C1=[N:1]CC[CH2:2]1.[CH2:3]=[CH2:4]
bonds: broken N1–C3, C4–H5; formed C2–H5
barrier: 58.0 ± 0.5 kcal/mol

reactant: C1=C[N:1]([CH2:2][CH3:3])CC1
product: C1=C[NH:1]CC1.[CH2:2]=[CH2:3]
bonds: broken N1–C2, C3–H4; formed N1–H4
barrier: 97.4 ± 0.5 kcal/mol

reactant: C1=[CH:2]CC[N:1]1[CH2:3][NH2:4]
product: C1=[N:1]CC[CH2:2]1.[CH2:3]=[NH:4]
bonds: broken N1–C3, N4–H5; formed C2–H5
barrier: 49.2 ± 0.5 kcal/mol

reactant: C1=C[N:1]([CH2:2][NH2:3])CC1
product: C1=C[NH:1]CC1.[CH2:2]=[NH:3]
bonds: broken N1–C2, N3–H4; formed N1–H4
barrier: 60.0 ± 0.5 kcal/mol

reactant: NCN1C=[CH:1]C[CH2:2]1
product: NC[N+]1=C[CH2:1]C[CH-:2]1
bonds: broken C2–H3; formed C1–H3
barrier: 61.9 ± 0.5 kcal/mol

reactant: NCN1CC[CH:2]=[CH:1]1
product: NCN1CC[CH2:2][C:1]1
bonds: broken C1–H3; formed C2–H3
barrier: 62.3 ± 0.5 kcal/mol

reactant: NC[N:1]1C=[CH:2]C[CH2:3]1
product: NC/[N:1]=C/[CH:2]1C[CH2:3]1
bonds: broken N1–C3; formed C2–C3
barrier: 74.3 ± 2.1 kcal/mol

reactant: OB(N1C=[CH:1]CC1)[OH:2]
product: OB([N+]1=C[CH2:1]CC1)[O-:2]
bonds: broken O2–H3; formed C1–H3
barrier: 55.5 ± 0.6 kcal/mol

reactant: O[B:3](O)[N:1]1C=[CH:2]CC1
product: O[B:3](O)[CH:2]1C=[N:1]CC1
bonds: broken N1–B3; formed C2–B3
barrier: 70.3 ± 0.6 kcal/mol

reactant: O[B:3](O)[N:1]1C=C[CH2:2]C1
product: C1=[N:1]C[CH:2]=C1.O[BH:3]O
bonds: broken N1–B3, C2–H4; formed B3–H4
barrier: 75.6 ± 0.6 kcal/mol

reactant: OB(O)[N:2]1C=C[CH2:3][CH2:1]1
product: OB(O)/[N:2]=C/C=[CH:3]\[CH3:1]
bonds: broken C1–N2, C3–H4; formed C1–H4
barrier: 86.8 ± 0.6 kcal/mol

reactant: CC([CH2:3][N:1]1C=[CH:2]CC1)=[O:4]
product: CC(=[CH2:3])[O:4][CH:2]1C=[N:1]CC1
bonds: broken N1–C3; formed C2–O4
barrier: 52.1 ± 0.6 kcal/mol

reactant: C1C[CH:2]=[CH:1]N1CC([CH3:3])=[O:4]
product: C1C[CH2:2][CH:1]2N1CC(=[CH2:3])[O:4]2
bonds: broken C3–H5; formed C1–O4, C2–H5
barrier: 52.7 ± 0.6 kcal/mol

reactant: C[C:3](CN1C[CH2:2]C=[CH:1]1)=[O:4]
product: C[C@:3]1([OH:4])CN2C[CH:2]=C[C@H:1]21
bonds: broken C2–H5; formed C1–C3, O4–H5
barrier: 55.7 ± 0.6 kcal/mol

reactant: C1=CN(CC([CH3:1])=[O:2])CC1
product: C1=CN(CC(=[CH2:1])[OH:2])CC1
bonds: broken C1–H3; formed O2–H3
barrier: 69.2 ± 0.7 kcal/mol

reactant: CC(=O)[CH2:2]N1C=[CH:1]CC1
product: C/C([O-])=[CH:2]/[N+]1=C[CH2:1]CC1
bonds: broken C2–H3; formed C1–H3
barrier: 69.7 ± 0.6 kcal/mol

reactant: C1=C[CH2:2]C[N:1]1[SH:3]
product: C1=[N:1]C[CH:2]=C1.[SH2:3]
bonds: broken N1–S3, C2–H4; formed S3–H4
barrier: 43.8 ± 0.4 kcal/mol

reactant: C1=[CH:2]CC[N:1]1[SH:3]
product: C1=[N:1]CC[CH:2]1[SH:3]
bonds: broken N1–S3; formed C2–S3
barrier: 43.9 ± 2.0 kcal/mol

reactant: C1=[CH:1]CCN1[SH:2]
product: C1=[N+]([S-:2])CC[CH2:1]1
bonds: broken S2–H3; formed C1–H3
barrier: 49.2 ± 0.4 kcal/mol

reactant: SN1C=C[CH2:2][CH2:1]1
product: S[N+]([CH-]C=[CH2:2])=[CH2:1]
bonds: broken C1–C2
barrier: 82.6 ± 2.1 kcal/mol